Addition: 15 computed examples (electronic energies, gas phase; relative to separate molecules; closed-shell steps only; from a machine-learned potential)

(barrier; kcal/mol)
NOC(=O)C=S.S=C1CN1 → NOC(=O)C(S)SC1=NC1: 3.9 ± 0.7
S=C1CC=NO1.[BH-]1=C=CC[N+]#C1 → [BH-]1=C=NCC=C1/[S+]=C1\CC=NO1: 4.3 ± 2.2
C/C(O)=C(/O)S.C/N=C/N1CO1 → CN[C@H](N1CO1)[C@@](C)(O)C(O)=S: 13.6 ± 0.8
C=NC(=S)N=S.CSC(C)NN → C=N/C(S)=N/SCSC(C)NN: 20.2 ± 2.2
BrC1C=CP1.CNC=S → CN[C@H](S)[C@@H]1C=P[C@H]1Br: 28.9 ± 0.6
C=C1CC1=C.NC(=O)S → C=C1CC1COC(N)=S: 29.4 ± 0.6
C=C(O)[C-]1C2O[S+]12.SCc1ncco1 → [O-]/C(CC1COC(CS)=N1)=C1/C2O[S+]12: 29.7 ± 1.0
CCC#COC.N#C/C=C/CN → CC=C=C(OC)C(=N)/C=C/CN: 32.6 ± 0.9
CC(CO)NO.NSCCC=O → C[C@H](CO[C@@H](O)CCSN)NO: 34.0 ± 0.9
BrC1C=CP1.CNC=S → CNCSC1C=C(Br)P1: 39.3 ± 0.6
C=C(C=S)CN.C=CN(S)C=C → C=CN(C=C)SC(C)(C=S)CN: 41.7 ± 2.2
CSCC(C)=O.ONC/C=C\Br → CS/C=C(\C)OC(CBr)CNO: 41.7 ± 0.8
C/C(F)=C/N.CSC(O)CO → CS[C@H](CO)O[C@H](N)[C@H](C)F: 41.9 ± 0.8
C/N=C/Cl.CCON=C=O → C=NC(Cl)N(C=O)OCC: 50.4 ± 0.7
Cc1ccnc(=O)o1.ClC1=CCN=C1 → Cc1oc(=O)ncc1N1C=C(Cl)CC1: 67.3 ± 1.0